Isomers by computed energy, kcal/mol (gas phase, no zero-point energy; best shapes found; ±0.6 kcal/mol)

isomer,energy
FCC1=CCCC1,0
C=CCC(=C)CF,18
C=C(CF)C1CC1,24

isomer,energy
C=C/C=C(\CC(C)(C)C)c1cccs1,0
CC(C)(C)/C=C(\c1cccs1)C1CC1,14
CC(C)(C)[C@H]1C(C2CC2)=C2SC=C[C@H]21,46

isomer,energy
C/C=C/C(F)=C/O,0
C=C/C=C(/F)CO,6
O/C=C(\F)C1CC1,11
OC=C=CCCF,21
O[C]C(F)C1CC1,54

isomer,energy
CSN(C)C1=CC(C)C=C1,0
C#CC(/C=C/C)N(C)SC,40
C=C[C@H]1C(=C)[C@@H]1N(C)SC,43

isomer,energy
O=C1C=NCC(=O)S1,0
O=c1cncc(S)o1,5
O=C1C=NCC(=S)O1,7
Oc1cncc(=S)o1,11
O=C(O)/C=N\C=C=S,20
O=C=CN1CC(=O)S1,40
OC1=C=NCC(=S)O1,70

isomer,energy
CNC(=S)C(C)(C)CF,0
CC(C)(F)CC(=S)CN,9
CCC(C)(F)C(=S)CN,12
CC(C)(CF)/C(S)=C\N,14
CC(C)(CF)C(=S)CN,16
C[C@]1(CF)C[C@@]1(S)CN,25
C=[NH+]C([S-])C(C)(C)CF,38